[1,6] hydrogen shift, calculated (gas phase, electronic energies)

(reaction energy; kcal/mol)
C#CS/C(Br)=N\C → C=[C-]/[S+]=C(/Br)N=C: +36.5 ± 0.5
NCC(F)C#CS → [NH3+]CC(F)C#C[S-]: +13.9 ± 0.5
NCC(=O)C#CC=S → N/C=C(\[O-])C#CC=[SH+]: +16.2 ± 2.1
C=C=C=C(N)[Si](N)(O)CO → CC#CC(=[NH2+])[Si](N)([O-])CO: +13.2 ± 0.7